Calculated barriers for different R in [R]CC(=O)SC with trimethylphosphine (addition) (gas phase, electronic energies; relative to separate molecules; closed-shell steps only; lowest routes found; ±0.7 kcal/mol)

R = fluoro: CP(C)C.CSC(=O)CF → CSC(O)(CF)CP(C)C

barrier relative to R = H, reaction energy (kcal/mol)
- mercapto  0  -5
- H  0  -3
- ethyl  +3  0
- fluoro  +4  -4
- methyl  +5  +1
(R = H: 80 kcal/mol)